Lowest calculated barriers found (electronic energies, gas phase; relative to separate molecules; products apart, ions in contact; closed-shell steps only)

{
  "reactant": "CC/C(=N/CC(C)C)P(C)N",
  "reactions_ev": [
    {
      "product": "C/C=C(\\NCC(C)C)P(C)N",
      "barrier": 2.8,
      "reaction_energy": 0.06,
      "error": 0.03,
      "type": "[1,3] hydrogen shift"
    },
    {
      "product": "CNP(C)/C(C)=N\\CC(C)C",
      "barrier": 4.58,
      "reaction_energy": 0.34,
      "error": 0.09
    }
  ]
}


{
  "reactant": "CC1(C(=O)S)N=CCNO1",
  "reactions_ev": [
    {
      "product": "CC1(C(=O)[S-])[NH+]=CCNO1",
      "barrier": 0.77,
      "reaction_energy": 0.7,
      "error": 0.03,
      "type": "[1,4] hydrogen shift"
    },
    {
      "product": "CC1=NCCNO1.O=C=S",
      "barrier": 1.81,
      "reaction_energy": -0.68,
      "error": 0.03
    },
    {
      "product": "C=C/N=C(/C)C(=O)S.N=O",
      "barrier": 2.33,
      "reaction_energy": 1.91,
      "error": 0.09,
      "type": "retro-[4+2] cycloaddition"
    },
    {
      "product": "C/C(=N\\CCN=O)C(=O)S",
      "barrier": 2.63,
      "reaction_energy": 0.67,
      "error": 0.03
    },
    {
      "product": "CC1=NC=CNO1.O=CS",
      "barrier": 2.76,
      "reaction_energy": 0.91,
      "error": 0.03
    }
  ]
}


{
  "reactant": "C[C@@H]1CO[C@@H](O)CS1",
  "reactions_ev": [
    {
      "product": "CC(CO)SCC=O",
      "barrier": 2.04,
      "reaction_energy": 0.48,
      "error": 0.02
    },
    {
      "product": "CSC(C)COC=O",
      "barrier": 3.64,
      "reaction_energy": -0.09,
      "error": 0.03
    }
  ]
}


{
  "reactant": "N#CC(=O)BN.N=C(P)CPCl",
  "reactions_ev": [
    {
      "product": "N#CC(O)(BN)NC(=P)CPCl",
      "barrier": 0.82,
      "reaction_energy": -0.67,
      "error": 0.04,
      "type": "addition"
    }
  ]
}


{
  "reactant": "C#C/N=C\\C.N/C(O)=N/CO",
  "reactions_ev": [
    {
      "product": "C#CNC(C)N(CO)C(=N)O",
      "barrier": 0.54,
      "reaction_energy": -0.59,
      "error": 0.03,
      "type": "addition"
    },
    {
      "product": "C#C[N-]C=C.N/C(O)=[NH+]/CO",
      "barrier": 0.62,
      "reaction_energy": 0.42,
      "error": 0.03,
      "type": "hydrogen transfer between molecules"
    },
    {
      "product": "C=C(/N=C\\C)OC/N=C(/N)O",
      "barrier": 1.61,
      "reaction_energy": -1.51,
      "error": 0.03,
      "type": "addition"
    }
  ]
}


{
  "reactant": "C=COC(C)(C)NO",
  "reactions_ev": [
    {
      "product": "CC(C)=NO.CC=O",
      "barrier": 1.23,
      "reaction_energy": -0.29,
      "error": 0.02,
      "type": "loss of acetaldehyde"
    },
    {
      "product": "C=CO.CC(C)=NO",
      "barrier": 1.9,
      "reaction_energy": 0.11,
      "error": 0.02
    },
    {
      "product": "C=C(C)NO.CC=O",
      "barrier": 2.12,
      "reaction_energy": 0.37,
      "error": 0.02,
      "type": "loss of acetaldehyde"
    },
    {
      "product": "CC1ONC(C)(C)O1",
      "barrier": 2.72,
      "reaction_energy": -0.84,
      "error": 0.03
    },
    {
      "product": "C=COC(C)(O)NC",
      "barrier": 3.31,
      "reaction_energy": -1.47,
      "error": 0.02
    }
  ]
}